Calculated reactions, lowest barriers found (gas phase, electronic energies; products apart; ±0.5 kcal/mol)

reaction, reaction energy, barrier (kcal/mol)
C[Si](C)(C)CC=N>>C=CN[Si](C)(C)C,-11.5,47.9
C[Si](C)(C)CC=N>>C=CN.C=[Si](C)C,56.6,62.1
C[Si](C)(C)CC=N>>C[Si](C)(C)/C=C\N,2.0,84.0
C[Si](C)(C)CC=N>>C.C[Si](C)=CC=N,45.3,85.5
C[Si](C)(C)CC=N>>C=[Si](C)C.CC=N,53.6,93.1
C[Si](C)(C)CC=N>>C#N.C[Si](C)(C)C,8.5,100.1